Calculated reaction energies (electronic energies, gas phase; products apart; closed-shell steps only; machine-learned potential, ±0.6 kcal/mol)

CC([SH:1])[N:2](CF)NCN → CC([S-:1])[NH+:2](CF)NCN ([1,3] hydrogen shift): broken S1–H3; formed N2–H3; ΔE 21.1 kcal/mol

NCNN(CF)[CH:2]([CH3:1])[SH:3] → NCNN(CF)[CH:2]=[CH2:1].[SH2:3] (loss of hydrogen sulfide): broken C1–H4, C2–S3; formed S3–H4; ΔE 18.5 kcal/mol

NCN[N:3](CF)[CH:2](S)[CH3:1] → NCN[NH:3]CF.S[CH:2]=[CH2:1] (fragmentation): broken C1–H4, C2–N3; formed N3–H4; ΔE 21.5 kcal/mol

CC(S)[N:1](CF)[NH:2][CH2:3]N → CC(S)[NH:1]CF.N[CH:3]=[NH:2] (fragmentation): broken N1–N2, C3–H4; formed N1–H4; ΔE -16.7 kcal/mol

CCC([CH:3](C)[S:2]C(N)=[CH2:1])=[CH2:4] → CC/C(=[CH:3]\C)[CH2:4][CH2:1]C(N)=[S:2] ([3,3] sigmatropic shift): broken S2–C3; formed C1–C4; ΔE -17.2 kcal/mol

CCC([CH:3](C)[S:2]C(N)=[CH2:1])=[CH2:4] → CC/C(=[CH:3]/C)[CH2:4][CH2:1]C(N)=[S:2] ([3,3] sigmatropic shift): broken S2–C3; formed C1–C4; ΔE -16.7 kcal/mol

C=C(CC)[CH:3]([S:2]C(N)=[CH2:1])[CH3:4] → C=C(CC)[CH:3]=[CH2:4].NC([CH3:1])=[S:2] (fragmentation): broken S2–C3, C4–H5; formed C1–H5; ΔE 4.4 kcal/mol

C=C(CC)C(C)SC(=[CH2:1])[NH2:2] → C=C(CC)C(C)SC([CH3:1])=[NH:2] ([1,3] hydrogen shift): broken N2–H3; formed C1–H3; ΔE -8.0 kcal/mol

C=C(C(C)S[C:2](N)=[CH2:1])[CH2:3]C → C=C1[C@H](C)S[C@H:2](N)[CH2:1][C@H:3]1C (rearrangement): broken C3–H4; formed C1–C3, C2–H4; ΔE -16.9 kcal/mol

CC/C(=C/[CH3:2])C(F)=[CH2:1] → CC/C(C=[CH2:2])=C(\F)[CH3:1] ([1,5] hydrogen shift): broken C2–H3; formed C1–H3; ΔE -2.7 kcal/mol

C=C(F)/[C:1](C[CH3:3])=[CH:2]\C → C=C(F)[C:1]1([CH2:2]C)C[CH2:3]1 (rearrangement): broken C3–H4; formed C1–C3, C2–H4; ΔE 6.8 kcal/mol

C[C@@H]1[C@H:1]2[C@@H:2](C)[C@@:3]12N → CC(/[CH:1]=[CH:2]\C)[C:3]N (rearrangement): broken C1–C3, C2–C3; ΔE 6.8 kcal/mol

C[C@H]1[C@@H:1]2[C@H](C)[C@:2]12[NH2:3] → C[C@H]1[CH2:1][C@H](C)[C:2]1=[NH:3] (rearrangement): broken C1–C2, N3–H4; formed C1–H4; ΔE -28.9 kcal/mol

C[C:2](C=[CH2:1])(CF)[O:3][CH3:4] → C/[C:2](=C\[CH3:1])CF.[O:3]=[CH2:4] (loss of formaldehyde): broken C2–O3, C4–H5; formed C1–H5; ΔE 7.3 kcal/mol

C=C[C:1](CF)([CH3:2])[O:3]C → C=C[C:1](CF)=[CH2:2].C[OH:3] (loss of methanol): broken C1–O3, C2–H4; formed O3–H4; ΔE 14.2 kcal/mol

C=C[C:1](C)([CH2:2]F)[O:3]C → C=C/[C:1](C)=[CH:2]/F.C[OH:3] (loss of methanol): broken C1–O3, C2–H4; formed O3–H4; ΔE 11.0 kcal/mol

C=C[C:1](C)([CH2:2]F)[O:3]C → C=C/[C:1](C)=[CH:2]\F.C[OH:3] (loss of methanol): broken C1–O3, C2–H4; formed O3–H4; ΔE 11.3 kcal/mol

CC(CF)(O[CH3:3])[CH:2]=[CH2:1] → C[C@@]1(CF)O[CH2:3][C@H:2]1[CH3:1] (rearrangement): broken C3–H4; formed C1–H4, C2–C3; ΔE -6.5 kcal/mol

CC(C)[C@H]1C[C@@H](C)[C:2](=[NH:3])[S:1]1 → CC(C)[C@@H](C[C@@H](C)[C:2]#[N:3])[SH:1] (rearrangement): broken S1–C2, N3–H4; formed S1–H4; ΔE 8.2 kcal/mol

CC(C)[C@H:2]1[CH2:1][C@@H](C)C(=[NH:4])[S:3]1 → CC(C(=[S:3])[NH2:4])/[CH:1]=[CH:2]/C(C)C (rearrangement): broken C1–H5, C2–S3; formed N4–H5; ΔE 13.1 kcal/mol